Calculated reaction path (gas phase, electronic energies; ±0.7 kcal/mol)

CP(O)C(C)(Cl)C#CN → CC(C#CN)=P(C)=[OH+].[Cl-] (dissociation)

Reactant (Å):
C 1.25 0.98 1.39
P 1.41 1.14 -0.41
O 2.33 -0.21 -0.63
C -0.28 0.50 -0.93
C -1.33 1.60 -0.74
Cl -0.09 0.25 -2.74
C -0.65 -0.74 -0.31
C -0.91 -1.78 0.25
N -1.21 -2.91 0.93
H 2.21 1.23 1.84
H 0.50 1.69 1.76
H 0.97 -0.03 1.67
H 2.69 -0.23 -1.52
H -0.99 2.52 -1.21
H -1.48 1.76 0.33
H -2.27 1.29 -1.19
H -0.45 -3.58 0.96
H -2.07 -3.35 0.65

Transition state (Å), 26 kcal/mol above it:
C 1.28 1.20 1.85
P 1.29 1.11 0.02
O 2.05 -0.31 -0.13
C -0.49 0.60 -0.13
C -1.48 1.67 -0.46
Cl 0.61 -0.24 -2.69
C -0.84 -0.68 0.06
C -0.88 -1.89 -0.24
N -0.90 -3.14 -0.54
H 2.29 1.45 2.17
H 0.62 2.00 2.18
H 0.98 0.25 2.30
H 1.91 -0.55 -1.08
H -1.26 1.99 -1.48
H -1.31 2.53 0.20
H -2.50 1.32 -0.39
H -0.04 -3.65 -0.58
H -1.72 -3.55 -0.97

Product (Å), at +9 kcal/mol:
C 1.09 1.24 2.05
P 1.15 0.83 0.27
O 1.67 -0.68 0.39
C -0.66 0.64 -0.02
C -1.60 1.73 0.35
Cl 2.11 -2.41 -2.02
C -0.99 -0.47 -0.68
C -1.01 -1.48 -1.42
N -0.74 -2.49 -2.12
H 2.11 1.36 2.40
H 0.56 2.18 2.20
H 0.61 0.44 2.62
H 1.90 -1.15 -0.45
H -2.49 1.72 -0.27
H -1.11 2.70 0.27
H -1.90 1.60 1.39
H 0.36 -2.69 -2.18
H -1.43 -2.95 -2.69

Changing bonds at start, saddle and product (Å; atoms numbered as listed): C4-Cl6 1.83, 2.91, 4.57